Addition, calculated (electronic energies, gas phase; relative to separate molecules; closed-shell steps only; from a machine-learned potential, ±4 kJ/mol)

barrier, reaction energy in kJ/mol
CC(O)C=C=S.Clc1cc[nH]c1 → C[C@H](O)C#CS[C@H]1CC(Cl)=CN1: 154, 49
NC(F)C(=O)Br.O=C1CC=CP1 → O=C1C[C@H](N[C@@H](F)C(=O)Br)CP1: 250, -63
CC1=CC(=S)N1.ClCOC1CN1 → C[C@]1(N2C[C@@H]2OCCl)C=C(S)N1: 163, -58
CNC(=O)NF.NCOC=C=S → CN/C(=N\F)OC(=S)COCN: 110, -60
C=NC(=C)CN.CC(=O)C(=O)Cl → C=N/C(=C\N)COC(Cl)C(C)=O: 126, -45
CC1C(O)=C1S.C[C@H]1CC[C@H]1P → C[C@H]1CC[C@H]1P[C@]1(O)[C@@H](C)[C@H]1S: 145, -203